Calculated reactions and barriers (gas phase, no zero-point energy; reactants and products apart; closed-shell steps only; machine-learned potential)

reactant: CC[C@H](C#CF)[O:1][C@@H:2](C)[SH:3]
product: CCC(C#CF)[OH:1].C[CH:2]=[S:3]
bonds: broken O1-C2, S3-H4; formed O1-H4
barrier: 165 ± 3 kJ/mol
reaction energy: 65 ± 3 kJ/mol

reactant: CC[C@H:1](C#[C:2]F)[O:3][C@@H](C)S
product: CC[CH:1]=C=[C:2](F)[O:3]C(C)S
bonds: broken C1-O3; formed C2-O3
barrier: 213 ± 3 kJ/mol
reaction energy: -75 ± 3 kJ/mol

reactant: C[C@@H](S)O[C@@H:3](C#[C:4]F)[CH2:2][CH3:1]
product: CC(S)O[CH:3]=C=[CH:4]F.[CH2:1]=[CH2:2]
bonds: broken C1-H5, C2-C3; formed C4-H5
barrier: 216 ± 3 kJ/mol
reaction energy: 43 ± 3 kJ/mol

reactant: C[C@@H](S)[O:3][C@@H:2](C#CF)[CH2:1]C
product: C/[CH:1]=[CH:2]/C#CF.CC(S)[OH:3]
bonds: broken C1-H4, C2-O3; formed O3-H4
barrier: 295 ± 3 kJ/mol
reaction energy: 46 ± 3 kJ/mol

reactant: CC[C@H](C#CF)O[C@@H:1]([CH3:2])[SH:3]
product: CCC(C#CF)O[CH:1]=[S:3].[CH4:2]
bonds: broken C1-C2, S3-H4; formed C2-H4
barrier: 365 ± 9 kJ/mol
reaction energy: 51 ± 3 kJ/mol

reactant: CC[C@H](C#CF)O[C@@H:1]([CH3:2])[SH:3]
product: CCC(C#CF)O[CH2:1][CH2:2][SH:3]
bonds: broken C1-S3, C2-H4; formed C1-H4, C2-S3
barrier: 377 ± 3 kJ/mol
reaction energy: 9 ± 3 kJ/mol

reactant: NCC(O)([SH:1])[N:2]=O
product: NCC(O)([S-:1])[NH+:2]=O
bonds: broken S1-H3; formed N2-H3
barrier: 100 ± 2 kJ/mol
reaction energy: 42 ± 2 kJ/mol

reactant: NCC(O)([SH:1])[N:2]=[O:3]
product: NCC1(O)[S:1][N:2]1[OH:3]
bonds: broken S1-H4; formed S1-N2, O3-H4
barrier: 176 ± 9 kJ/mol
reaction energy: 13 ± 2 kJ/mol

reactant: NC[C:1](N=O)([OH:2])[SH:3]
product: NC[C:1](N=O)=[S:3].[OH2:2]
bonds: broken C1-O2, S3-H4; formed O2-H4
barrier: 176 ± 2 kJ/mol
reaction energy: 79 ± 9 kJ/mol

reactant: NC[C:1](N=O)([OH:2])[SH:3]
product: NC[C:1](N=O)=[O:2].[SH2:3]
bonds: broken C1-S3, O2-H4; formed S3-H4
barrier: 229 ± 2 kJ/mol
reaction energy: 73 ± 9 kJ/mol

reactant: C/[N:2]=[CH:3]\CO.FC[SH:1]
product: C[NH:2][CH:3](CO)[S:1]CF
bonds: broken S1-H4; formed S1-C3, H4-N2
barrier: 70 ± 2 kJ/mol
reaction energy: -100 ± 2 kJ/mol

reactant: C/N=C\CO.[F:1][CH2:2][SH:3]
product: C/N=C\CO.[CH2:2]=[S:3].[FH:1]
bonds: broken F1-C2, S3-H4; formed F1-H4
barrier: 75 ± 2 kJ/mol
reaction energy: 59 ± 2 kJ/mol

reactant: C/[N:2]=C\CO.F[CH2:1]S
product: C[NH+:2]([CH-]CO)[CH:1](F)S
bonds: broken C1-H3; formed C1-N2, H3-N2
barrier: 225 ± 9 kJ/mol
reaction energy: 142 ± 2 kJ/mol

reactant: C/N=[CH:2]\[CH2:3]O.FC[SH:1]
product: C/N=[CH:2]\[S:1]CF.O[CH3:3]
bonds: broken S1-H4, C2-C3; formed S1-C2, H4-C3
barrier: 309 ± 2 kJ/mol
reaction energy: -15 ± 2 kJ/mol

reactant: C=[C:1]=C[OH:2]
product: C=[CH:1]C=[O:2]
bonds: broken O2-H3; formed C1-H3
barrier: 209 ± 1 kJ/mol
reaction energy: -103 ± 1 kJ/mol

reactant: C(=[CH2:1])=[CH:2][OH:3]
product: C([CH2:1][OH:3])#[CH:2]
bonds: broken C2-O3; formed C1-O3
barrier: 313 ± 1 kJ/mol
reaction energy: 13 ± 1 kJ/mol

reactant: C(=C[OH:2])=[CH2:1]
product: C(C=[O:2])#[CH:1].[H:3][H:4]
bonds: broken C1-H3, O2-H4; formed H3-H4
barrier: 315 ± 1 kJ/mol
reaction energy: 124 ± 1 kJ/mol

reactant: C=C=[CH:1][OH:2]
product: C=C=[C:1]=[O:2].[H:3][H:4]
bonds: broken C1-H3, O2-H4; formed H3-H4
barrier: 399 ± 1 kJ/mol
reaction energy: 119 ± 1 kJ/mol

reactant: NC(=O)N1CO[NH:1][CH:2](N)[O:3]1
product: NC(=O)N(CO/[N:1]=[CH:2]\N)[OH:3]
bonds: broken N1-H4, C2-O3; formed O3-H4
barrier: 202 ± 3 kJ/mol
reaction energy: -28 ± 3 kJ/mol

reactant: NC(=O)N1CON[CH:1]([NH2:2])[O:3]1
product: NC(=O)N(CON[CH:1]=[NH:2])[OH:3]
bonds: broken C1-O3, N2-H4; formed O3-H4
barrier: 203 ± 3 kJ/mol
reaction energy: 21 ± 3 kJ/mol

reactant: NC1NOC[N:3]([C:2](=O)[NH2:1])O1
product: NC1NOC[NH:3]O1.O=[C:2]=[NH:1]
bonds: broken N1-H4, C2-N3; formed N3-H4
barrier: 217 ± 3 kJ/mol
reaction energy: 92 ± 3 kJ/mol

reactant: NC(=[O:1])[N:2]1CON[CH:3](N)[O:4]1
product: N/C([OH:1])=[N:2]/CON[C:3](N)=[O:4]
bonds: broken N2-O4, C3-H5; formed O1-H5
barrier: 257 ± 3 kJ/mol
reaction energy: -184 ± 3 kJ/mol

reactant: S=[C:1]1CCCC(=[S:2])[O:3]1
product: S=[C:1]1CCCC(=[O:3])[S:2]1
bonds: broken C1-O3; formed C1-S2
barrier: 200 ± 2 kJ/mol
reaction energy: -63 ± 2 kJ/mol

reactant: S=[C:1]1[CH2:2]CCC(=[S:3])[O:4]1
product: S=[C:1]=[CH:2]CCC([SH:3])=[O:4]
bonds: broken C1-O4, C2-H5; formed S3-H5
barrier: 212 ± 2 kJ/mol
reaction energy: 43 ± 2 kJ/mol

reactant: S=C1CC[CH2:2]C(=[S:1])O1
product: S=C1CC[CH:2]=C([SH:1])O1
bonds: broken C2-H3; formed S1-H3
barrier: 244 ± 2 kJ/mol
reaction energy: 23 ± 2 kJ/mol

reactant: S=C1CC[CH2:2][C:1](=S)[O:3]1
product: S=C(CC[CH:2]=[C:1]=S)[OH:3]
bonds: broken C1-O3, C2-H4; formed O3-H4
barrier: 248 ± 3 kJ/mol
reaction energy: 52 ± 2 kJ/mol

reactant: S=C1OC(=[S:4])[CH2:3][CH2:2][CH2:1]1
product: S=C(OC(=[CH2:3])[SH:4])[CH:1]=[CH2:2]
bonds: broken C1-H5, C2-C3; formed S4-H5
barrier: 300 ± 2 kJ/mol
reaction energy: 102 ± 2 kJ/mol

reactant: S=C1C[CH2:3]C[C:2](=[S:1])O1
product: S=C1C[C@H:3]2C[C@@:2]2([SH:1])O1
bonds: broken C3-H4; formed S1-H4, C2-C3
barrier: 311 ± 2 kJ/mol
reaction energy: 58 ± 2 kJ/mol